Isomers by computed energy, kcal/mol (gas phase, no zero-point energy; best shapes found; ±0.6 kcal/mol)

CC1(F)CCC=CO1  0.0
CC(=O)CC/C=C\F  12.0
C/C(F)=C/CCC=O  13.5
CC(F)C/C=C\C=O  14.2
C/C(F)=C\CCC=O  14.5
C=C(F)CCCC=O  15.9
C/C(F)=C/C/C=C\O  21.8

C1=CN=[SiH]C1  0.0
C=CC=[N+]=[SiH-]  6.4
C=C=C[NH+]=[SiH-]  18.9
C=C[C]N=[SiH2]  23.8
C=C=CN=[SiH2]  33.7